Calculated reactions (electronic energies, gas phase; products apart, ions in contact; closed-shell steps only; machine-learned potential)

C=C1C[C@H]1C(=O)[C@@:1](N)([OH:2])[O:3]C>>C=C1CC1C(=O)[C:1](N)=[O:2].C[OH:3]
broken C1–O3, O2–H4; formed O3–H4
barrier 38.3 ± 0.8 kcal/mol   ΔE -0.9 ± 0.8 kcal/mol

NCC/[N:1]=[C:2](\O)C(N)(N)[OH:3]>>NCC[NH:1][C:2]1(O)C(N)(N)[O:3]1
broken O3–H4; formed N1–H4, C2–O3
barrier 35.1 ± 0.7 kcal/mol   ΔE 17.6 ± 0.7 kcal/mol

NCC/N=C(\O)[C:1](N)([NH2:2])[OH:3]>>NCC/N=C(\O)[C:1](N)=[O:3].[NH3:2]
broken C1–N2, O3–H4; formed N2–H4
barrier 39.8 ± 0.7 kcal/mol   ΔE -2.1 ± 0.7 kcal/mol

NCC/N=C(\O)[C:1](N)([NH2:2])[OH:3]>>NCC/N=C(\O)[C:1](N)=[NH:2].[OH2:3]
broken C1–O3, N2–H4; formed O3–H4
barrier 43.8 ± 0.7 kcal/mol   ΔE 0.3 ± 0.7 kcal/mol

NCC/N=C(\O)[C:1](O)([NH2:2])[NH2:3]>>NCC/N=C(\O)[C:1](O)=[NH:3].[NH3:2]
broken C1–N2, N3–H4; formed N2–H4
barrier 58.1 ± 0.7 kcal/mol   ΔE 10.9 ± 0.7 kcal/mol

CC(=S)[BH-:2]([CH3:1])[NH+:4]1[CH:3](SN=O)[O:5]1>>CC(=S)[BH:2][NH:4][CH3:1].O=NS[CH:3]=[O:5]
broken C1–B2, C3–N4, N4–O5; formed C1–N4
barrier 19.5 ± 0.8 kcal/mol   ΔE -56.2 ± 0.8 kcal/mol

C=C=C[C@H](C)[C@@:1](NC)([OH:2])[Cl:3]>>C=C=CC(C)[C:1](NC)=[O:2].[ClH:3]
broken C1–Cl3, O2–H4; formed Cl3–H4
barrier 6.6 ± 0.7 kcal/mol   ΔE -4.1 ± 0.7 kcal/mol

C=C=C[C@H](C)[C@:1](O)(NC)[Cl:2]>>C=C=CC(C)/[C:1](O)=[NH+]/C.[Cl-:2]
broken C1–Cl2
barrier 8.3 ± 0.7 kcal/mol   ΔE 0.5 ± 0.7 kcal/mol

C=C=C[C@H](C)[C@:1](Cl)([OH:2])[NH:3]C>>C=C=CC(C)[C:1](Cl)=[O:2].C[NH2:3]
broken C1–N3, O2–H4; formed N3–H4
barrier 39.4 ± 0.7 kcal/mol   ΔE 11.4 ± 0.7 kcal/mol

C=C=C[C@H](C)[C@:1](Cl)([OH:2])[NH:3]C>>C=C=CC(C)/[C:1](Cl)=[N:3]/C.[OH2:2]
broken C1–O2, N3–H4; formed O2–H4
barrier 61.3 ± 0.7 kcal/mol   ΔE 12.0 ± 0.7 kcal/mol

CN[C@](O)(Cl)[C@H:3]([CH:2]=C=[CH2:1])[CH3:4]>>C([CH3:1])#[CH:2].CNC(O)(Cl)[CH:3]=[CH2:4]
broken C2–C3, C4–H5; formed C1–H5
barrier 64.1 ± 0.7 kcal/mol   ΔE 28.5 ± 0.7 kcal/mol

COC(=[CH2:1])[C@@H:2]1[C@](F)(Cl)[CH2:4][CH2:3]1>>CO/C([CH3:1])=[CH:2]/C(F)(Cl)[CH:4]=[CH2:3]
broken C2–C3, C4–H5; formed C1–H5
barrier 63.1 ± 2.1 kcal/mol   ΔE 0.3 ± 0.7 kcal/mol

C=C(OC)[C@H:1]1CC[C@:2]1(Cl)[F:3]>>C=C(OC)[C:1]1=[C:2](Cl)CC1.[FH:3]
broken C1–H4, C2–F3; formed F3–H4
barrier 65.7 ± 0.7 kcal/mol   ΔE 14.3 ± 0.7 kcal/mol

C=C(OC)[C@H]1C[CH2:1][C@:2]1(Cl)[F:3]>>C=C(OC)C1C[CH:1]=[C:2]1Cl.[FH:3]
broken C1–H4, C2–F3; formed F3–H4
barrier 74.6 ± 0.7 kcal/mol   ΔE 18.1 ± 0.7 kcal/mol

C[C@@:1]1(O)C=C[C@@:2]1(O)F>>C/[C:1](O)=C\C=[C:2](/O)F
broken C1–C2
barrier 36.8 ± 0.6 kcal/mol   ΔE -8.5 ± 0.6 kcal/mol

C[C@@]1(O)C=C[C@@:1]1([OH:2])[F:3]>>CC1(O)C=C[C:1]1=[O:2].[FH:3]
broken C1–F3, O2–H4; formed F3–H4
barrier 40.7 ± 0.6 kcal/mol   ΔE 6.5 ± 0.6 kcal/mol

C[C@@:1]1([OH:2])C=C[C@:3]1(F)[OH:4]>>C[c:1]1cc[c:3](F)[o:4]1.[OH2:2]
broken C1–O2, C1–C3, O4–H5; formed C1–O4, O2–H5
barrier 59.3 ± 0.6 kcal/mol   ΔE -11.2 ± 0.6 kcal/mol

C[C@@:1]1(O)C=C[C@@:2]1(O)F>>C/[C:1](O)=C/C=[C:2](\O)F
broken C1–C2
barrier 59.7 ± 0.6 kcal/mol   ΔE -11.3 ± 0.6 kcal/mol

C[C@@]1(O)C=[CH:1][C@:2]1(F)[OH:3]>>CC(O)(C=[CH2:1])[C:2](F)=[O:3]
broken C1–C2, O3–H4; formed C1–H4
barrier 71.2 ± 0.6 kcal/mol   ΔE -22.7 ± 0.6 kcal/mol

C[C@:1]1([OH:2])[C@](O)(F)C=[CH:3]1>>C[C:1](C(O)(F)C=[CH2:3])=[O:2]
broken C1–C3, O2–H4; formed C3–H4
barrier 73.0 ± 0.6 kcal/mol   ΔE -17.3 ± 0.6 kcal/mol

CNC[C:3](=O)[CH2:2]C(C)(C)C[CH3:1]>>CNC[C:3](=O)[CH2:1]CC(C)(C)[CH3:2]
broken C1–H4, C2–C3; formed C1–C3, C2–H4
barrier 100.3 ± 0.8 kcal/mol   ΔE -1.0 ± 0.8 kcal/mol

CNCC(=O)C[C:2](C)([CH2:1]C)[CH3:3]>>CNCC(=O)C[C:2](C)=[CH2:3].C[CH3:1]
broken C1–C2, C3–H4; formed C1–H4
barrier 111.9 ± 0.8 kcal/mol   ΔE 21.6 ± 0.8 kcal/mol

CC[C@H](C)[C@:1](C)([CH2:2]C)[NH:3]C>>CCC(C)/[C:1](C)=[CH:2]/C.C[NH2:3]
broken C1–N3, C2–H4; formed N3–H4
barrier 70.7 ± 0.7 kcal/mol   ΔE 14.9 ± 0.7 kcal/mol

CC[C@H](C)[C@:1](C)([CH2:2]C)[NH:3]C>>CCC(C)/[C:1](C)=[N:3]\C.C[CH3:2]
broken C1–C2, N3–H4; formed C2–H4
barrier 98.4 ± 0.7 kcal/mol   ΔE 12.9 ± 0.7 kcal/mol